Isomers, calculated energies in kJ/mol (gas phase, electronic energies; best shapes found; ±2 kJ/mol)

isomer,energy
O=CNCN=C=C=CF,0
C=NCNC(=O)C#CF,52
FC#CC1=NCNCO1,62
C=NC1=C=C(F)NCO1,92
C=NC(C#CF)OC=N,135

isomer,energy
B/C=C\NC(=S)C(F)=S,0
B/C=C/NC(=S)C(F)=S,7
N=CC1[BH2-][S+]1C(F)=C=S,127

isomer,energy
CCC(=N)C(C)F,0
C/C=C(/N)C(C)F,9
CC/C(N)=C(/C)F,17
C=C[C@H](N)[C@@H](C)F,30
CC(F)C1(N)CC1,45
C[C@H](F)[C@]1([NH3+])[CH-]C1,339

isomer,energy
CC(=O)OCc1ccccc1,0
C=C(O)OCc1ccccc1,111
C=C1C=CC=CC1OC(C)=O,126
C[C@]1(O)OC=C2C=CC=C[C@@H]21,150
C=C1OCC2(C=CC=CC2)O1,202
C=C1OC[C@H]2C=CC=C[C@@H]2O1,229
C[C@]12OCC3=C[C@H](C=C[C@H]31)O2,281
CC(=O)OCC1=C=CC=CC1,318

isomer,energy
NC1(N=O)CN=CNC1,0
C=NCO/N=C(\N)C=N,0
C=NC/C(N)=[N+](\[O-])C=N,46
N=CC1(N=O)CNCN1,63
C=NCC(N)(C=N)N=O,91
C=N[C@H]1N(O)[C@@]1(N)C=N,110
C=NCC([NH3+])([C-]=N)N=O,296

isomer,energy
CC/C(=N\C=O)NC,0
CN[C@H]1N=CO[C@@H]1C,41
C=CC(NC)NC=O,57
C/N=C/C(C)OC=N,91
C=CC(/N=C\O)NC,100
C/N=C\C(C)OC=N,104
CCO/C=N\C=N\C,118
[C-]#[N+][C@H](NC)[C@@H](C)O,127

isomer,energy
O=C(F)C(F)CC=S,0
O=C(F)[C@]1(F)C[C@H]1S,30
O=C(F)[C@]1(F)C[C@@H]1S,33
FC1=C(F)OC(S)C1,86
C/C(F)=C(/F)OC=S,99
O/C(F)=C(/F)CC=S,102

isomer,energy
N=C(N=O)/N=C\SN,0
N=[S+]/C=N\C(N)=N\[O-],45
N=[S+]/C=N\C(N)=N/[O-],59

isomer,energy
CC(=O)CCC(C)(O)C(=O)F,0
CO[C@]1(C)CCC(=O)[C@@H](F)O1,82
CO[C@]1(C)CCC(=O)[C@H](F)O1,91
CO/C(C)=C/CC(O)C(=O)F,98
CO/C(C)=C\CC(O)C(=O)F,111
COC1(C)CCC(O)=C(F)O1,129

isomer,energy
CCC(C)(C=O)CS,0
CC(CS)CCC=O,7
C[C@]1(CS)CC[C@@H]1O,47